Calculated reactions, lowest barriers found (gas phase, no zero-point energy; products apart; from a machine-learned potential)

reaction, barrier, reaction energy (kJ/mol)
CSC(C)(C#CC(C)C)CN>>C=S.CC(=C=CC(C)C)CN,177 ± 3,+114 ± 3
CSC(C)(C#CC(C)C)CN>>C=N.CSC(C)=C=CC(C)C,206 ± 3,+89 ± 3
CSC(C)(C#CC(C)C)CN>>CC(C)C1NCC2(C)[C-]1[S+]2C,318 ± 9,+119 ± 3
CSC(C)(C#CC(C)C)CN>>CSC1(C)CN/C1=C/C(C)C,320 ± 3,-26 ± 3
CSC(C)(C#CC(C)C)CN>>C=N.CSC(C)C#CC(C)C,423 ± 3,+99 ± 3
CSC(C)(C#CC(C)C)CN>>C=C(CN)/C(=C/C(C)C)SC,455 ± 3,-47 ± 3
NC(N)C(N)F>>F.N[C@H]1N[C@H]1N,178 ± 2,+143 ± 2
NC(N)C(N)F>>F.N=CC(N)N,181 ± 2,+79 ± 2
NC(N)C(N)F>>F.NC=C(N)N,203 ± 2,+62 ± 2
NC(N)C(N)F>>N.N=CC(N)F,252 ± 2,+75 ± 2
NC(N)C(N)F>>F.N[C]C(N)N,325 ± 2,+218 ± 2